Calculated reaction energies (electronic energies, gas phase; products apart; ±0.8 kcal/mol)

# CC[C@H](C)CC[C@@H](N)O
  CCC(C)CCC=O.N   energy change +9.9 kcal/mol
  CCC(C)CCC=N.O   energy change +13.1 kcal/mol
  CCC(C)C/C=C\N.O   energy change +14.0 kcal/mol
  CCC(C)C/C=C/O.N   energy change +18.1 kcal/mol
  CCC(C)CC.N=CO   energy change +10.3 kcal/mol

---

# C/C=C1\C(=O)C[C@H]2CN[C@@]12C
  C=CC1=C(O)C[C@H]2CN[C@@]12C   energy change +7.8 kcal/mol
  C/C=C1\C(=O)CC=C1C.C=N   energy change +10.3 kcal/mol
  CCC1=C(C)C(C=N)CC1=O   energy change -18.5 kcal/mol
  C/C=C1\C(=O)C[C-]2C[NH2+]C12C   energy change +67.5 kcal/mol
  C/C=C1\C(=O)C=CC1(C)NC   energy change -4.2 kcal/mol
  C=C1/C(=C/C)C(=O)CC1CN   energy change -7.5 kcal/mol